Isomers by computed energy, kJ/mol (electronic energies, gas phase; best shapes found; from a machine-learned potential, ±2 kJ/mol)

CC1=C2CCC3[BH-]1[O+]23  0
CC1=C2CCC(B1)O2  17
CC1[B-]23C4CCC12[O+]43  108